Calculated reactions, lowest barriers found (gas phase, no zero-point energy; closed-shell steps only; ±0.9 kcal/mol)

reaction, barrier, reaction energy (kcal/mol)
N#Cc1ccc(/C=C(\[O-])CO)cc1>>N#Cc1ccc([CH-]/C(O)=C\O)cc1,62.9,30.6